Calculated reaction energies (gas phase, no zero-point energy; relative to separate molecules; products apart, ions in contact; closed-shell steps only)

Start: CCC(=N)NO
- CC/C(N)=N\O: ΔE = -6.2 ± 0.4 kcal/mol
- CC/C(N)=N/O: ΔE = -10.1 ± 0.4 kcal/mol
- CCC#N.NO: ΔE = 11.2 ± 0.4 kcal/mol
- CC[C]N.N=O: ΔE = 76.0 ± 2.0 kcal/mol

Start: CNC/N=C(/[SiH3])Br
- [C-]#[N+]CNC.[SiH3]Br: ΔE = -1.0 ± 0.5 kcal/mol
- Br.CNCN=C=[SiH2]: ΔE = 40.1 ± 0.5 kcal/mol
- C[NH+]1CN=C1[SiH3].[Br-]: ΔE = 19.8 ± 0.6 kcal/mol
- CNCNC(=[SiH2])Br: ΔE = 27.3 ± 0.5 kcal/mol

Start: CC1(F)NN1F.NC(N)=C(F)Cl
- CC1(F)N=N1.F.NC(N)=C(F)Cl: ΔE = -31.9 ± 0.8 kcal/mol

Start: [C-]#[N+]C(=O)OC(C)=N
- CC#N.[C-]#[N+]C(=O)O: ΔE = 0.2 ± 0.6 kcal/mol
- Cc1[nH+][c-]nc(=O)o1: ΔE = 18.7 ± 0.6 kcal/mol
- CC1=NC(=O)OC1=N: ΔE = -34.0 ± 0.6 kcal/mol